Isomers by computed energy, kcal/mol (electronic energies, gas phase; best shapes found; machine-learned potential)

isomer,energy
CB1CSC(C)=C(F)O1,0.0
C[B-]12C[S+]1C2(C)C(=O)F,16.9 ± 0.6
C=C(SCBC)C(=O)F,41.4 ± 0.6
CB(C=S)/C(C)=C(\O)F,42.4 ± 0.6
C[B-]1=C[S+]1/C(C)=C(\O)F,62.8 ± 0.6

isomer,energy
C=C(/C=C/C)[C@@H](C)C[C@H](C)S,0.0
C=C/C=C(/C)[C@@H](C)C[C@H](C)S,0.3 ± 0.8
C=CCC(=C)[C@@H](C)C[C@H](C)S,4.2 ± 0.8

isomer,energy
C=N/C(C#CCC)=N/C(=C)Br,0.0
C=NC1(C#CCC)CC(Br)=N1,5.9 ± 0.8
CC=C=C1N(C)C12CC(Br)=N2,29.9 ± 0.8

isomer,energy
CC(=O)C(=O)C(C)(O)CCl,0.0
C=C(O)C(=O)C(C)(O)CCl,6.3 ± 0.7
C[C@@]1(O)C(=O)[C@@](C)(O)C1Cl,13.2 ± 0.7
C[C@@](O)(CCl)[C@@]1(O)CC1=O,34.3 ± 0.7

isomer,energy
NC1=C(NCF)C1=O,0.0
NC1=C(O)C/1=N/CF,16.8 ± 0.6
N=C1C(O)=C1NCF,19.8 ± 0.6

isomer,energy
CC1=NSC(=S)C1,0.0
CC1=NSCC1=S,4.0 ± 2.1
CC1(N=S)CC1=S,65.0 ± 2.1